Calculated relative energies of isomers, kJ/mol (electronic energies, gas phase; best shapes found; ±3 kJ/mol)

C/C(C(C)C)=[N+](\N)[S-] < C/C(C(C)C)=[N+](/N)[S-] < CC(C)=C(C)N(N)S < CC(C)=C(C)N([NH3+])[S-]
0, 1, 42, 147

---

O=C1N=C(O)CC12CO2 < C=C(O)/N=C1/OCC1=O < C=C1N=C2OCC2(O)O1 < OC1=NC2=C(CO2)OC1
0, 107, 188, 193